Isomers, calculated energies in kcal/mol (gas phase, electronic energies; best shapes found; machine-learned potential, ±0.5 kcal/mol)

C/C=C\C/N=C\F  0.0
C/C=C\C/N=C/F  0.9
C/C=C\C=N/CF  2.6
C=CC1CN1CF  17.1
C=[C-]C1C[NH+]1CF  90.8

CS/C=C\C(=O)CC(C)C  0.0
CC(C)CC=C=CS(C)=O  43.9
[CH2-][S+](O)C=C=CCC(C)C  72.8